Isomers, calculated energies in kJ/mol (gas phase, no zero-point energy; best shapes found; from a machine-learned potential)

C/N=C(/CSN)NC  0
C/N=C(\CNC)SN  24 ± 2
C=NC(C)(NC)SN  25 ± 2
CNC1(SN)CN1C  91 ± 2

---

O=C(CBr)OC(F)(F)F  0
O=C(Br)COC(F)(F)F  29 ± 3
O=CC(Br)OC(F)(F)F  77 ± 3
O/C(Br)=C/OC(F)(F)F  109 ± 3

---

C#C/C(CC)=C(\C#CN)C=N  0
CCC1=C=CC(N)=C=C=CN1  58 ± 4
C#C/C(=C\C)NC=C=C=CN  61 ± 3
C#CC1(CC)NC=C1C#CN  80 ± 3
C#CC1(CC)NCC1=C=C=N  89 ± 3

---

CNC(=O)OC(=O)F  0
CN(C=O)OC(=O)F  202 ± 2
CO/C=N/OC(=O)F  245 ± 2

---

O=C[C@@H]1CCO[C@@H](OC(F)(F)F)C1  0
O=C[C@@H]1CCO[C@H]1COC(F)(F)F  39 ± 4
O=C[C@@H]1CCO[C@@H]1COC(F)(F)F  49 ± 4
O[C@@H]1OCC[C@H]1/C=C/OC(F)(F)F  54 ± 4
O=CC(/C=C/OC(F)(F)F)CCO  86 ± 4

---

C=C1/C(=C\C)OCC1(C)N  0
C=C(C(C)=N)/C(=C\C)OC  55 ± 3
C=C(N)C(=C)/C(=C\C)OC  71 ± 3
C=C/C(OC)=C(\C)C(=C)N  74 ± 3
C/C=C(/OC)C1(C)CC1=N  149 ± 3

---

C[C@@H]1S[C@]1(C)/N=C\Cl  0
C[C@@H]1S[C@@]1(C)/N=C\Cl  3 ± 2
C=CC(C)(S)/N=C\Cl  43 ± 2
C=CC(C)([S-])/[NH+]=C\Cl  171 ± 2

---

CC(=O)C[Si](C)(C)Br  0
C[Si](C)(C)CC(=O)Br  98 ± 2
C[Si](C)(C)C(=O)CBr  174 ± 2
C[Si](C)(C)/C=C(\O)Br  182 ± 2

---

COC(=O)CCC(C)Cl  0
CCC(C)(Cl)C(=O)OC  16 ± 3
CO[C@@]1(O)CC[C@]1(C)Cl  113 ± 3

---

C=C(C)/C=C/CC=O  0
C=C/C=C(\C)CC=O  2 ± 1
CC1=CC(CC=O)C1  41 ± 1
CC1=C=CCCOC1  132 ± 1